Computed reactions, easiest found (electronic energies, gas phase; products apart; from a machine-learned potential)

reaction, barrier, reaction energy (kJ/mol)
CN(CF)OP(C)C(=S)Cl >> CN(CF)P(C)(=O)C(=S)Cl  111 ± 9  -262 ± 3
CN(CF)OP(C)C(=S)Cl >> CN1OP(C)C(=S)C1F.Cl  305 ± 3  1 ± 3